Calculated relative energies of isomers, kJ/mol (gas phase, no zero-point energy; best shapes found; machine-learned potential, ±2 kJ/mol)

N/C=C\C(=S)C(=O)O  0
N=C/C=C(\S)C(=O)O  34
OC1(O)NC=CC1=S  38
OC(O)=C1C=CNS1  139

CC1(C)CC(=O)CC1=O  0
CC1(C)CC(=O)C=C1O  4
C=C1OC(=O)CC1(C)C  5
CC(=O)C(C)(C)C=C=O  89
CC1(C)C(=O)CC1C=O  98
C=C1OC(O)=CC1(C)C  105
C=C(O)C(C)(C)C=C=O  137

C=C(Cl)C(=C)CC#CC  0
CC#CCC1=C(Cl)CC1  24
C=C(Cl)C(=C)C1C=C1C  73

O=C1CCCC2CN12  0
N=C1CCC=CCO1  7
C1CC2=NC(C1)CO2  113
C1=C2NC(CC1)CO2  158